Calculated reactions, lowest barriers found (gas phase, no zero-point energy; relative to separate molecules)

Reactions of N=CCOC#CSN

| product | barrier (kcal/mol) | reaction energy (kcal/mol) | kind |
|---|---|---|---|
| C=CNC(=C=O)SN | 21 ± 1 | -34 ± 1 | [3,3] sigmatropic shift |
| NS[C]C1N=CCO1 | 42 ± 2 | -7 ± 1 |  |

Reactions of CSC1=CC1O.S=NN1CCS1

| product | barrier (kcal/mol) | reaction energy (kcal/mol) | kind |
|---|---|---|---|
| CSC1(SNN2CCS2)C=C1O | 36 ± 1 | -11 ± 1 | addition |

Reactions of NN(CCl)C1=CS1

| product | barrier (kcal/mol) | reaction energy (kcal/mol) | kind |
|---|---|---|---|
| [S-]C1=C[NH2+]N1CCl | 19 ± 1 | -3 ± 1 | [1,4] shift of a group |
| S=C1CNN1CCl | 32 ± 1 | -36 ± 1 |  |